Computed activation energies (gas phase, no zero-point energy; closed-shell steps only)

{
  "reactant": "C=C(N)CP",
  "reactions_kj_mol": [
    {
      "product": "CC1(N)CP1",
      "barrier": 198,
      "error": 1
    },
    {
      "product": "CC(=N)CP",
      "barrier": 264,
      "error": 1,
      "type": "[1,3] hydrogen shift"
    },
    {
      "product": "[CH-]=C([NH3+])CP",
      "barrier": 316,
      "error": 1,
      "type": "[1,3] hydrogen shift"
    },
    {
      "product": "C=C(N)C=P.[H][H]",
      "barrier": 426,
      "error": 9,
      "type": "loss of hydrogen"
    },
    {
      "product": "C=C=N.CP",
      "barrier": 458,
      "error": 1
    }
  ]
}

* * *

{
  "reactant": "C/N=C(/O)C(OC)OC",
  "reactions_kj_mol": [
    {
      "product": "CNC(=O)C(OC)OC",
      "barrier": 135,
      "error": 3,
      "type": "[1,3] hydrogen shift"
    },
    {
      "product": "C=O.CN/C(O)=C\\OC",
      "barrier": 268,
      "error": 3,
      "type": "loss of formaldehyde"
    },
    {
      "product": "CN=C=O.COCOC",
      "barrier": 360,
      "error": 3
    }
  ]
}

* * *

{
  "reactant": "C/C=C/C1(O)CO1",
  "reactions_kj_mol": [
    {
      "product": "C/C=C/C(=O)CO",
      "barrier": 131,
      "error": 1
    },
    {
      "product": "CC=C=C(O)CO",
      "barrier": 216,
      "error": 1
    },
    {
      "product": "C/C=C/C(=O)OC",
      "barrier": 226,
      "error": 8
    },
    {
      "product": "CC[C@H]1O[C@]12CO2",
      "barrier": 308,
      "error": 1
    },
    {
      "product": "C=C/C=C(\\O)OC",
      "barrier": 374,
      "error": 1
    }
  ]
}

* * *

{
  "reactant": "O=C=NSC=O",
  "reactions_kj_mol": [
    {
      "product": "O=C=NS.[C-]#[O+]",
      "barrier": 227,
      "error": 2,
      "type": "loss of carbon monoxide"
    },
    {
      "product": "O=COC1=NS1",
      "barrier": 291,
      "error": 2
    },
    {
      "product": "O=C=NOC=S",
      "barrier": 299,
      "error": 9,
      "type": "[1,3] shift of a group"
    },
    {
      "product": "N#COSC=O",
      "barrier": 342,
      "error": 2,
      "type": "[1,3] shift of a group"
    }
  ]
}

* * *

{
  "reactant": "C/C=C(\\C)[C@H](Br)[C@@H](N)CC",
  "reactions_kj_mol": [
    {
      "product": "Br.C/C=C(C)/C=C(/N)CC",
      "barrier": 196,
      "error": 3,
      "type": "loss of hydrogen bromide"
    },
    {
      "product": "C/C=C/C(Br)/C(C)=C/C.N",
      "barrier": 316,
      "error": 3,
      "type": "loss of ammonia"
    },
    {
      "product": "CC[C@@H]1N[C@@](C)(CC)[C@@H]1Br",
      "barrier": 324,
      "error": 3
    },
    {
      "product": "C/C=C(\\C)CBr.CCC=N",
      "barrier": 405,
      "error": 3
    },
    {
      "product": "C/C=C(\\C)C(Br)C=N.CC",
      "barrier": 440,
      "error": 3,
      "type": "loss of ethane"
    }
  ]
}

* * *

{
  "reactant": "C=C(C)c1occc1CO",
  "reactions_kj_mol": [
    {
      "product": "CC(C)=c1occ/c1=C\\O",
      "barrier": 167,
      "error": 2,
      "type": "[1,5] hydrogen shift"
    },
    {
      "product": "CC(C)=c1occ/c1=C/O",
      "barrier": 184,
      "error": 2,
      "type": "[1,5] hydrogen shift"
    },
    {
      "product": "C=c1cco/c1=C(\\C)CO",
      "barrier": 289,
      "error": 2,
      "type": "[1,5] shift of a group"
    },
    {
      "product": "CC1COCc2ccoc21",
      "barrier": 299,
      "error": 2
    },
    {
      "product": "C[C@H]1C[C@@]12OC=C/C2=C/O",
      "barrier": 309,
      "error": 9
    },
    {
      "product": "C=C(C)c1ccco1.C=O",
      "barrier": 349,
      "error": 2,
      "type": "loss of formaldehyde"
    }
  ]
}

* * *

{
  "reactant": "C=NC(Cl)C1(C)CC1",
  "reactions_kj_mol": [
    {
      "product": "C=N[C@H]1CC[C@]1(C)Cl",
      "barrier": 211,
      "error": 2
    },
    {
      "product": "C=C(C)CC/N=C/Cl",
      "barrier": 270,
      "error": 2
    },
    {
      "product": "C/N=C/Cl.C=C1CC1",
      "barrier": 293,
      "error": 2
    },
    {
      "product": "C=NC(Cl)/C(C)=C\\C",
      "barrier": 297,
      "error": 2
    },
    {
      "product": "C=C[C@H](C)[C@H](Cl)N=C",
      "barrier": 303,
      "error": 9
    },
    {
      "product": "C/N=C/Cl.CC1=CC1",
      "barrier": 313,
      "error": 2
    }
  ]
}

* * *

{
  "reactant": "C[C@]1(Cl)C[C@]1(P)S",
  "reactions_kj_mol": [
    {
      "product": "CC(Cl)CC(P)=S",
      "barrier": 240,
      "error": 2
    },
    {
      "product": "CC(C)(Cl)C(P)=S",
      "barrier": 249,
      "error": 2
    },
    {
      "product": "C=C1CC1(P)S.Cl",
      "barrier": 266,
      "error": 2,
      "type": "loss of hydrogen chloride"
    },
    {
      "product": "CC1(Cl)CC1=P.S",
      "barrier": 281,
      "error": 2,
      "type": "loss of hydrogen sulfide"
    },
    {
      "product": "CC1=CC1(P)S.Cl",
      "barrier": 289,
      "error": 2,
      "type": "loss of hydrogen chloride"
    }
  ]
}